[3+2] cycloaddition, calculated (gas phase, no zero-point energy; relative to separate molecules)

barrier, reaction energy in kJ/mol
CSC1=CC(=O)NC1=O.O=[O+][O-]>>CS[C@]12OOO[C@H]1C(=O)NC2=O  15 ± 4  -195 ± 4
C[Si](C)(C)C1=CC(=O)NC1=O.O=[O+][O-]>>C[Si](C)(C)[C@]12OOO[C@H]1C(=O)NC2=O  15 ± 4  -206 ± 4
COC1=CC(=O)NC1=O.O=[O+][O-]>>CO[C@]12OOO[C@H]1C(=O)NC2=O  21 ± 4  -203 ± 4
C#[N+][O-].CS(=O)(=O)C1=CC(=O)NC1=O>>CS(=O)(=O)[C@]12C=NO[C@H]1C(=O)NC2=O  27 ± 4  -176 ± 4
C=[N+]=[N-].O=C1C=CC(=O)N1>>O=C1NC(=O)[C@H]2CN=N[C@@H]12  31 ± 3  -152 ± 3
C#[N+][O-].O=C1C=C(Cc2ccccc2)C(=O)N1>>O=C1NC(=O)[C@]2(Cc3ccccc3)ON=C[C@H]12  37 ± 5  -184 ± 5
C=[N+]=[N-].O=C1C=C(Br)C(=O)N1>>O=C1NC(=O)[C@]2(Br)CN=N[C@H]12  38 ± 3  -144 ± 3
C#[N+][O-].C=CCC1=CC(=O)NC1=O>>C=CC[C@]12ON=C[C@H]1C(=O)NC2=O  38 ± 4  -184 ± 4
C#CC1=CC(=O)NC1=O.O=[O+][O-]>>O=C1C=C(C2=COOO2)C(=O)N1  39 ± 4  -276 ± 4
C=[N+]=[N-].CN(C)C1=CC(=O)NC1=O>>CN(C)[C@]12N=NC[C@H]1C(=O)NC2=O  61 ± 4  -112 ± 4
C=[N+](C)[O-].N=C=NCCF>>CN1CN/C(=N/CCF)O1  75 ± 3  -132 ± 3
CC1=CC(=O)NC1=O.[N-]=[N+]=N>>C[C@]12N=NN[C@H]1C(=O)NC2=O  80 ± 3  -89 ± 3
C#[N+][O-].N=C=NCC1CCC1>>N=c1oncn1CC1CCC1  81 ± 3  -241 ± 3
C#[N+][O-].CCC1=CC(=O)NC1=O>>CCC1=CC(=O)NC12OC=NO2  83 ± 4  -102 ± 4
C#[N+][O-].CS(=O)CN=C=N>>CS(=O)C/N=c1/[nH]cno1  84 ± 3  -214 ± 3
C#[N+][O-].N=C=NCc1ccccc1>>N=C=NCC1=CC=C[C@H]2ON=C[C@@H]12  89 ± 4  -52 ± 4
C=[N+](C)[O-].CC(=O)NCN=C=N>>CN1COC(C)(NCN=C=N)O1  89 ± 4  -13 ± 4
C#[N+][O-].N=C=NCC(=O)O>>N=C=NCC1(O)OC=NO1  91 ± 3  -108 ± 3
C=[N+]=[N-].N=C=NCC1CCC1>>N=C1CN=NN1CC1CCC1  95 ± 3  -124 ± 3
C#[N+][O-].NC(=O)C1=CC(=O)NC1=O>>NC(=O)C1=CC(=O)NC12OC=NO2  104 ± 4  -91 ± 4
C=[N+]=[N-].CN(C)C1=CC(=O)NC1=O>>CN(C)C1=CC2(N=NCO2)NC1=O  126 ± 4  -35 ± 4
C=[N+]=[N-].CN=C=N>>C/N=C1\N=NCN1  129 ± 2  -127 ± 2
N=C=NCC(F)F.[N-]=[N+]=N>>N=c1[nH]nnn1CC(F)F  140 ± 3  -99 ± 3
CN=C=N.CN=[N+]=[N-]>>Cn1nnc(=N)n1C  149 ± 2  -57 ± 2
N=C=NCC(F)F.[N-]=[N+]=N>>N=c1nn[nH]n1CC(F)F  189 ± 3  -25 ± 3